Loss of formaldehyde: 5 computed examples (electronic energies, gas phase; relative to the pair in contact; products in contact; closed-shell steps only; from a machine-learned potential, ±4 kJ/mol)

(reaction energy; kJ/mol)
CC(=O)[O-].COS(C)(=O)=O → C=O.CC(=O)O.CS(=O)[O-]: 26
CS(=O)(=O)OCOC(F)(F)F.[Br-] → C=O.CS(=O)(=O)[O-].FC(F)(F)Br: 100
CS(=O)(=O)OCO.[N-]=[N+]=[N-] → C=O.CS(=O)(=O)[O-].[N-]=[N+]=N: -16
CS(=O)(=O)OCOC(F)(F)F.[Br-] → C=O.CS(=O)(=O)Br.[O-]C(F)(F)F: 78
CS(=O)(=O)OCBr.O=N[O-] → C=O.CS(=O)(=O)[O-].O=NBr: -108